Lowest calculated barriers found (gas phase, no zero-point energy; reactants and products apart; from a machine-learned potential, ±2 kJ/mol)

product, barrier, reaction energy (kJ/mol)

# C=CCCC(=O)OC.O=CO
COC(=O)CCC(C)OC=O	142	-83  (addition)
COC(=O)CCCCOC=O	162	-64  (addition)
C=CC/C=C(/OC)OC(O)O	202	+114  (addition)
C=CC(CC(=O)OC)C(O)O	330	-17  (addition)

# COC(=O)CC1CCC1.O=CO
COC(O)(CC1CCC1)OC=O	63	+22  (addition)

# COC(=O)CC(=O)OC.O=CO
COC(=O)CC(O)(OC)OC=O	60	+10  (addition)
COC(=O)/C=C(/OC)OC(O)O	151	+74  (addition)
CO.COC(=O)CC(=O)OC=O	201	+72
COC(=O)C(C(=O)O)C(=O)OC.[H][H]	434	+50

# CC(=O)OCCc1ccccc1.O=CO
CC(O)(OC=O)OCCc1ccccc1	65	+20  (addition)
CC(=O)OCCC1=CC=CCC1OC=O	219	+78  (addition)